Easiest reactions found, calculated (electronic energies, gas phase; products apart; closed-shell steps only; from a machine-learned potential)

{"reactant": "C=CC(O)CO", "reactions_kcal_mol": [{"product": "C/C=C/O.C=O", "barrier": 47.5, "reaction_energy": 17.7, "error": 0.3, "type": "loss of formaldehyde"}, {"product": "CC1[C@H](O)[C@H]1O", "barrier": 66.8, "reaction_energy": 9.3, "error": 0.2}, {"product": "C[C@H]1O[C@@H]1CO", "barrier": 68.0, "reaction_energy": 7.7, "error": 0.2}, {"product": "C[C@H]1O[C@H]1CO", "barrier": 71.5, "reaction_energy": 10.0, "error": 0.3}, {"product": "C[C@H]1OC[C@@H]1O", "barrier": 71.8, "reaction_energy": 7.5, "error": 0.2}, {"product": "C=CC(=C)O.O", "barrier": 73.0, "reaction_energy": 5.1, "error": 0.2, "type": "loss of water"}, {"product": "OC1CCOC1", "barrier": 78.3, "reaction_energy": -7.7, "error": 0.2}, {"product": "C=C=CCO.O", "barrier": 80.5, "reaction_energy": 25.5, "error": 0.3, "type": "loss of water"}, {"product": "C=C.O=CCO", "barrier": 86.5, "reaction_energy": 16.3, "error": 0.2, "type": "loss of ethylene"}, {"product": "C=CC=O.CO", "barrier": 94.5, "reaction_energy": 15.5, "error": 0.4, "type": "loss of methanol"}, {"product": "C=CCO.C=O", "barrier": 102.1, "reaction_energy": 23.2, "error": 0.2, "type": "loss of formaldehyde"}]}
{"reactant": "C/N=C\\C1CCC1", "reactions_kcal_mol": [{"product": "C=N/C=C/CCC", "barrier": 61.3, "reaction_energy": -8.5, "error": 0.5}]}
{"reactant": "Nc1ccc(/C=C/C(O)[N+](=O)[O-])cc1", "reactions_kcal_mol": [{"product": "Nc1ccc(/C=C/C=O)cc1.O=NO", "barrier": 22.0, "reaction_energy": 6.4, "error": 1.0}, {"product": "Nc1ccc(C(/C=C\\O)ON=O)cc1", "barrier": 36.6, "reaction_energy": 4.1, "error": 1.0, "type": "[2,3] sigmatropic shift"}, {"product": "Nc1ccc(/C=C/C(O)ON=O)cc1", "barrier": 45.1, "reaction_energy": 0.4, "error": 1.0, "type": "[1,2] shift of a group"}, {"product": "C=Cc1ccc(N)cc1.O=C[N+](=O)[O-]", "barrier": 69.0, "reaction_energy": 24.6, "error": 1.0}]}